Calculated relative energies of isomers, kJ/mol (electronic energies, gas phase; best shapes found; machine-learned potential)

| isomer | energy |
|---|---|
| C[C@@]12CO[C@@H](CCS1)C2=O | 0 |
| CC1(CO)SCC=CC1=O | 12 ± 3 |
| C=CCOC1CCSC1=O | 50 ± 3 |
| CC1=COC(C=O)CCS1 | 81 ± 3 |
| CC1=C(O)C(CC=S)OC1 | 107 ± 3 |

---

| isomer | energy |
|---|---|
| C[SiH]1CCN=CNO1 | 0 |
| C[SiH]1CCN=CN1O | 24 ± 2 |
| C[Si@@H]1CCN[C@H]2ON21 | 85 ± 2 |

---

| isomer | energy |
|---|---|
| O=C1OCC1C#CBr | 0 |
| O=C=C(C#CBr)CO | 58 ± 2 |
| OC1=C(C#CBr)CO1 | 104 ± 2 |
| O=C1C2=C(Br)OCC12 | 115 ± 2 |

---

| isomer | energy |
|---|---|
| COC[N+]#CC(C)(C)C | 0 |
| COC[N+]#CCC(C)C | 10 ± 3 |
| CC(C)=C=NC[O+](C)C | 168 ± 3 |

---

| isomer | energy |
|---|---|
| ClC1=NC=CC1 | 0 |
| C=C=NC(=C)Cl | 117 ± 9 |
| ClC1=N[C]CC1 | 269 ± 9 |

---

| isomer | energy |
|---|---|
| C[C@@H]1COC(=O)[C@@]12O[C@@H]2C | 0 |
| C=CC(O)(C(=C)C)C(=O)O | 1 ± 2 |
| C=C(C)[C@@]1(C(=O)O)O[C@@H]1C | 30 ± 2 |